Isomers, calculated energies in kcal/mol (gas phase, no zero-point energy; best shapes found)

isomer,energy
C=C(S)/C(CC)=N/C,0.0
CC/C(=N\C)C1CS1,0.7 ± 0.6
CCC(/C=C/S)=N\C,1.1 ± 0.6
C=N/C(=C\CS)CC,4.2 ± 0.6
CC/C(NC)=C1/CS1,11.6 ± 0.6

isomer,energy
[N-]=[N+]=NCCC(=O)O,0.0
N=N/N=C/CC(=O)O,11.7 ± 0.6
C=N/N=N\CC(=O)O,22.3 ± 0.6
N#[N+]NCCC(=O)[O-],47.0 ± 0.6

isomer,energy
CC1=CNCC1(C)O,0.0
C/C(C=N)=C(\C)CO,11.8 ± 0.6
CO/C(C)=C(\C)C=N,18.7 ± 0.6
C/C(=C/N)C1(C)CO1,22.5 ± 0.6

isomer,energy
C[C@@H](CCF)[Si@@H](S)CP,0.0
CC(S)(CCF)[SiH2]CP,25.6 ± 0.6
FCCC(CS)[SiH2]CP,28.2 ± 0.6

isomer,energy
C=C1[C@@H](O)CN[C@]1(C)OC,0.0
C=NC(C)(OC)/C(C)=C/O,13.1 ± 0.7
CO[C@@]1(C)N2C[C@H](O)[C@]21C,28.5 ± 0.7

isomer,energy
COC/C=[N+](\[S-])[SiH2]C,0.0
COC/C(=N/S)[SiH2]C,11.5 ± 2.1
COCC(N=S)[SiH2]C,26.7 ± 2.1

isomer,energy
C[C@@H]1CN=C2[C@H](F)CC[C@@H]21,0.0
C[C@@H]1CN=C2[C@@H](F)CC[C@@H]21,0.3 ± 0.7
C=NC1=C(CC)CCC1F,10.2 ± 0.7
C/C=C1\CCC(F)\C1=N\C,13.3 ± 0.7
CC[C@@]12CC[C@H](F)C1=NC2,32.2 ± 0.7

isomer,energy
C=C[C@@H]1C(=O)C[C@@H]1C,0.0
C=C/C=C(\O)CC=C,4.3 ± 0.3
C=C[C@]1(C=O)C[C@@H]1C,5.0 ± 0.3
C=C[C@H]1[C@@H](C)[C@@H]1C=O,5.2 ± 0.3
C=C[C@@H]1C(O)=C[C@@H]1C,14.1 ± 0.3

isomer,energy
[NH2+]=C1C[SiH-][SiH2]CO1,0.0
NC1C=[SiH][SiH2]CO1,5.8 ± 0.6
N[C@@]12C[Si@@H]1[SiH2]CO2,7.7 ± 0.5

isomer,energy
C=C(Cl)C=S,0.0
C=C1SC1Cl,10.2 ± 0.3
SC=C=CCl,17.5 ± 0.4
C#CC(S)Cl,22.3 ± 0.3
SC1=CC1Cl,27.9 ± 0.3